Calculated reactions (gas phase, no zero-point energy)

Start: O/N=C(\Br)CC(F)F

| product | barrier (kJ/mol) | kind |
|---|---|---|
| Br.[O-][N+]#CCC(F)F | 158 ± 2 | loss of hydrogen bromide |
| [O-]/[NH+]=C(\Br)CC(F)F | 251 ± 2 | [1,2] hydrogen shift |
| Br.ON=C=CC(F)F | 276 ± 2 | loss of hydrogen bromide |
| N#CCC(F)F.OBr | 289 ± 9 |  |
| ON/C(Br)=C/C(F)F | 290 ± 2 | [1,3] hydrogen shift |
| F.O/N=C(Br)/C=C\F | 293 ± 2 | loss of hydrogen fluoride |
| ON/C(Br)=C\C(F)F | 297 ± 2 | [1,3] hydrogen shift |